Calculated reactions, lowest barriers found (gas phase, electronic energies; reactants and products apart; machine-learned potential)

{"reactant": "BO[C@]1(C)C=C[C@H]1O", "reactions_kcal_mol": [{"product": "BO/C(C)=C/C=C/O", "barrier": 24.7, "reaction_energy": -12.5, "error": 0.6, "type": "ring opening"}, {"product": "C[C@]12C[C@H](BO1)[C@H]2O", "barrier": 37.9, "reaction_energy": -19.2, "error": 0.6}, {"product": "BO.C=C1C=CC1O", "barrier": 63.3, "reaction_energy": 16.9, "error": 0.6}, {"product": "BOC(C)(C=C)C=O", "barrier": 75.0, "reaction_energy": -13.0, "error": 2.1}, {"product": "BOC(C)/C=C\\C=O", "barrier": 78.1, "reaction_energy": -15.4, "error": 0.6}]}

---

{"reactant": "FC1C=N1.O=NC1=CC1=O", "reactions_kcal_mol": [{"product": "O=NC1=C=C1O[C@H]1N[C@@H]1F", "barrier": 39.3, "reaction_energy": 11.1, "error": 0.8, "type": "addition"}]}

---

{"reactant": "C[SiH2]C1CON=C(O)O1", "reactions_kcal_mol": [{"product": "C[SiH2]C1CONC(=O)O1", "barrier": 37.8, "reaction_energy": -8.0, "error": 0.6, "type": "[1,3] hydrogen shift"}, {"product": "C=C[SiH2]C.O=NC(=O)O", "barrier": 52.3, "reaction_energy": 27.8, "error": 2.1, "type": "retro-[4+2] cycloaddition"}, {"product": "C[SiH2]C(O)CON=C=O", "barrier": 55.4, "reaction_energy": 14.1, "error": 0.7}, {"product": "C[SiH2]C(C=O)OC(=N)O", "barrier": 60.2, "reaction_energy": -34.0, "error": 2.1}, {"product": "C=C(O/C(O)=N\\O)[SiH2]C", "barrier": 74.0, "reaction_energy": 10.6, "error": 0.7}]}

---

{"reactant": "C/C=C1\\C(=C=O)[C@H]2[C@@H]1[C@@]2(C)Cl", "reactions_kcal_mol": [{"product": "C=CC1=C(C=O)[C@H]2[C@@H]1[C@@]2(C)Cl", "barrier": 40.3, "reaction_energy": 2.6, "error": 0.8, "type": "[1,5] hydrogen shift"}]}